Calculated start, saddle point and product (electronic energies, gas phase; from a machine-learned potential, ±0.8 kcal/mol)

CC12C=C(OC1)OC2 → C[C@]12COC(=O)[C@H]1C2 ([1,3] shift of a group)

Reactant (Å):
C 0.386 -0.971 -1.375
C 0.175 -0.130 -0.144
C 1.053 -0.289 1.084
C 0.326 0.758 1.791
O 0.391 1.900 1.017
C 0.272 1.388 -0.342
O -0.976 0.285 1.900
C -1.174 -0.378 0.602
H -0.373 -0.751 -2.128
H 0.323 -2.033 -1.137
H 1.364 -0.775 -1.812
H 1.267 -1.249 1.531
H 1.159 1.669 -0.908
H -0.619 1.811 -0.805
H -1.348 -1.440 0.769
H -2.034 0.070 0.103

Transition state (Å), 17.6 kcal/mol above it:
C -0.280 -1.027 1.380
C -0.041 -0.170 0.152
C 0.996 -0.662 -0.857
C 0.697 0.432 -1.783
O 1.169 1.539 -1.368
C 0.455 1.230 0.460
O -0.662 0.402 -2.058
C -1.242 -0.055 -0.804
H -0.560 -2.037 1.082
H 0.622 -1.086 1.989
H -1.077 -0.615 1.997
H 1.991 -0.988 -0.596
H -0.255 2.043 0.532
H 1.364 1.323 1.039
H -1.717 -1.024 -0.957
H -1.978 0.678 -0.477

Product (Å), at -103.9 kcal/mol:
C -0.327 -1.417 1.142
C -0.207 -0.183 0.297
C 1.073 0.250 -0.361
C 0.703 0.806 -1.688
O 1.418 1.194 -2.564
C 0.488 1.036 0.796
O -0.658 0.842 -1.793
C -1.277 0.097 -0.736
H -0.461 -2.303 0.522
H 0.570 -1.556 1.743
H -1.177 -1.343 1.821
H 2.018 -0.258 -0.257
H 0.072 2.011 0.582
H 1.015 0.951 1.733
H -1.663 -0.834 -1.155
H -2.105 0.689 -0.351

Bond lengths, start to saddle to product (Å; atoms in order): O5–C6 1.46, 1.99, 3.49; C3–C6 2.33, 2.37, 1.52


C=CC(F)=C=CC(C)C → CC(C)/C=C1\CC=C1F (ring closure (ring of 4))

Reactant (Å):
C 1.544 1.319 2.718
C 1.568 -0.003 2.898
C 1.113 -0.984 1.916
F 1.055 -2.244 2.423
C 0.783 -0.776 0.665
C 0.441 -0.495 -0.564
C -0.947 -0.106 -1.001
C -1.495 -1.143 -1.979
C -0.919 1.281 -1.640
H 1.163 1.755 1.804
H 1.907 1.987 3.484
H 1.940 -0.429 3.821
H 1.195 -0.546 -1.349
H -1.583 -0.079 -0.116
H -1.542 -2.128 -1.519
H -2.495 -0.866 -2.309
H -0.855 -1.209 -2.861
H -0.270 1.282 -2.518
H -0.546 2.029 -0.943
H -1.917 1.575 -1.960

Transition state (Å), 33.6 kcal/mol above it:
C 0.518 0.552 2.574
C 1.512 -0.408 2.870
C 1.354 -1.368 1.890
F 1.723 -2.652 1.941
C 0.631 -0.790 0.869
C 0.402 -0.557 -0.408
C -0.753 0.245 -0.942
C -1.574 -0.590 -1.921
C -0.244 1.518 -1.612
H -0.518 0.256 2.574
H 0.705 1.617 2.684
H 2.331 -0.306 3.567
H 1.112 -0.934 -1.143
H -1.386 0.523 -0.096
H -1.967 -1.484 -1.441
H -2.410 -0.011 -2.314
H -0.956 -0.903 -2.764
H 0.414 1.272 -2.447
H 0.320 2.132 -0.910
H -1.073 2.110 -2.000

Product (Å), at -8.6 kcal/mol:
C 0.237 0.100 2.269
C 1.300 -0.760 2.955
C 1.683 -1.281 1.780
F 2.604 -2.167 1.432
C 0.735 -0.540 0.961
C 0.426 -0.438 -0.329
C -0.639 0.461 -0.877
C -1.706 -0.353 -1.607
C -0.029 1.504 -1.813
H -0.794 -0.146 2.523
H 0.395 1.175 2.334
H 1.602 -0.886 3.981
H 0.981 -1.041 -1.044
H -1.109 0.980 -0.038
H -2.185 -1.066 -0.938
H -2.472 0.301 -2.023
H -1.260 -0.912 -2.431
H 0.458 1.017 -2.659
H 0.714 2.109 -1.298
H -0.802 2.165 -2.206

Bond lengths, start to saddle to product (Å; atoms in order): C1–C5 3.03, 2.17, 1.54


CC(=O)OC[O+](C)[B-](F)(F)F → CC(=O)OCF.COB(F)F

Reactant (Å):
C -1.715 -1.567 -2.078
C -1.352 -0.249 -1.484
O -1.192 0.786 -2.058
O -1.228 -0.374 -0.114
C -0.593 0.667 0.544
O 0.635 0.141 1.089
C 0.998 0.798 2.322
H -0.846 -2.218 -2.007
H -1.996 -1.431 -3.117
H -2.525 -2.022 -1.514
H -0.369 1.489 -0.131
H -1.201 0.977 1.388
H 0.221 0.594 3.054
H 1.939 0.364 2.631
H 1.110 1.867 2.154
B 1.925 0.054 0.008
F 1.393 -0.596 -1.049
F 2.846 -0.629 0.717
F 2.222 1.359 -0.212

Transition state (Å), 47.1 kcal/mol above it:
C -1.414 -1.479 -2.457
C -1.440 -0.032 -2.175
O -1.261 0.940 -2.798
O -1.786 0.133 -0.696
C -1.035 0.931 -0.087
O 0.678 -0.006 1.716
C 1.247 0.370 2.951
H -0.574 -1.893 -1.899
H -1.287 -1.633 -3.522
H -2.330 -1.938 -2.096
H -0.359 1.587 -0.624
H -1.138 0.980 0.988
H 0.516 0.187 3.737
H 2.142 -0.218 3.161
H 1.519 1.429 2.960
B 1.546 0.128 0.573
F 0.745 -0.374 -0.532
F 2.712 -0.581 0.659
F 1.790 1.478 0.280

Product (Å), at +11.3 kcal/mol:
C -1.108 -1.858 -3.060
C -1.107 -0.536 -2.364
O -1.326 0.529 -2.858
O -0.822 -0.701 -1.035
C -0.714 0.469 -0.286
O 0.848 0.156 2.481
C 0.690 1.445 3.068
H -0.110 -2.290 -3.018
H -1.420 -1.724 -4.089
H -1.781 -2.539 -2.543
H -1.357 1.248 -0.681
H -0.906 0.196 0.745
H -0.187 1.394 3.705
H 1.558 1.716 3.665
H 0.540 2.197 2.295
B 1.932 -0.103 1.729
F 0.585 0.925 -0.356
F 2.032 -1.275 1.138
F 2.931 0.754 1.607

Changing bonds at start, saddle and product (Å; atoms numbered as listed): C5–O6 1.44, 2.66, 3.19; B16–F17 1.35, 1.45, 2.69; C5–F17 2.84, 2.25, 1.38